Lowest calculated barriers found (gas phase, electronic energies; reactants and products apart; closed-shell steps only)

Reactant: C/N=C/C1CC1.C1=CCC=C1
Product: C=NC(C1CC=CC1)C1CC1
Barrier: 32.2 ± 0.8 kcal/mol
Reaction energy: -16.1 ± 0.8 kcal/mol

Reactant: C/N=C/C1CC1.C1=CCC=C1
Product: C/N=C(\C1C=CCC1)C1CC1
Barrier: 53.1 ± 0.8 kcal/mol
Reaction energy: -19.2 ± 0.8 kcal/mol

Reactant: C/N=C/C1CC1.C1=CCC=C1
Product: C/N=C/[C@H]1C[C@@H]1[C@H]1C=CCC1
Barrier: 56.3 ± 0.8 kcal/mol
Reaction energy: -20.7 ± 0.8 kcal/mol

Reactant: C/N=C/C1CC1.C1=CCC=C1
Product: C/N=C/[C@H]1C[C@H]1[C@@H]1C=CCC1
Barrier: 61.8 ± 0.8 kcal/mol
Reaction energy: -19.5 ± 0.8 kcal/mol

Reactant: C/N=C/C1CC1.C1=CCC=C1
Product: C/N=C/[C@H]1CC[C@H]2C=C[C@@H]1C2
Barrier: 62.2 ± 2.2 kcal/mol
Reaction energy: -40.3 ± 0.8 kcal/mol

Reactant: C#[N+][O-].C/N=C/CCO
Product: C/N=C/CCO/C=N\O
Barrier: 27.6 ± 0.6 kcal/mol
Reaction energy: -23.9 ± 0.6 kcal/mol

Reactant: C/N=C/OC(C)=O.CS
Product: CC(=O)O[CH-][NH+](C)CS
Barrier: 66.0 ± 2.1 kcal/mol
Reaction energy: 44.2 ± 0.6 kcal/mol

Reactant: C/N=C/OC(C)=O.CS
Product: C/N=C/OC(C)(O)CS
Barrier: 81.9 ± 0.7 kcal/mol
Reaction energy: -7.8 ± 0.6 kcal/mol

Reactant: C/N=C/OC(C)=O.CS
Product: C/N=C/OC.CC(=O)S
Barrier: 85.3 ± 0.7 kcal/mol
Reaction energy: 7.3 ± 0.6 kcal/mol

Reactant: C=NCOC(F)(F)F.NO
Product: ONCNCOC(F)(F)F
Barrier: 40.7 ± 0.7 kcal/mol
Reaction energy: -21.2 ± 0.7 kcal/mol

Reactant: C=NCOC(F)(F)F.NO
Product: NOCNCOC(F)(F)F
Barrier: 41.8 ± 0.7 kcal/mol
Reaction energy: -16.0 ± 0.7 kcal/mol

Reactant: C=NCOC(F)(F)F.NO
Product: NN(CO)COC(F)(F)F
Barrier: 65.4 ± 2.1 kcal/mol
Reaction energy: -35.7 ± 0.7 kcal/mol